Calculated reaction path (gas phase, no zero-point energy; from a machine-learned potential, ±0.5 kcal/mol)

CN1COC(N)C1 → C=[N+](C)CC(N)[O-] (ring opening)

Start (Å)
C -1.178 0.486 -1.702
N -0.546 -0.561 -0.901
C 0.892 -0.459 -0.944
O 1.239 0.619 -0.071
C 0.406 0.444 1.057
N 1.106 -0.333 2.063
C -0.805 -0.367 0.528
H -0.869 1.497 -1.408
H -2.258 0.406 -1.602
H -0.924 0.334 -2.749
H 1.332 -1.384 -0.567
H 1.262 -0.230 -1.939
H 0.134 1.447 1.392
H 1.827 0.225 2.502
H 0.469 -0.639 2.786
H -0.834 -1.333 1.034
H -1.755 0.142 0.679

Saddle point (Å), 44.8 kcal/mol above the start
C -0.955 0.416 -1.820
N -0.442 -0.494 -0.804
C 0.695 -1.065 -0.974
O 0.791 1.512 0.293
C 0.224 0.747 1.182
N 1.201 -0.186 1.803
C -0.912 -0.235 0.537
H -0.630 1.406 -1.491
H -2.039 0.340 -1.855
H -0.524 0.168 -2.784
H 1.153 -1.555 -0.128
H 1.154 -1.031 -1.950
H -0.356 1.273 1.971
H 2.065 0.338 1.856
H 0.929 -0.437 2.749
H -0.981 -1.161 1.101
H -1.875 0.259 0.474

Product (Å), 42.6 kcal/mol from the start
C -0.668 0.431 -1.775
N -0.428 -0.547 -0.722
C 0.501 -1.431 -0.812
O 0.261 1.904 0.436
C 0.051 0.874 1.205
N 1.275 0.075 1.466
C -0.987 -0.198 0.553
H -0.340 1.382 -1.322
H -1.731 0.451 -1.997
H -0.094 0.167 -2.657
H 0.709 -2.062 0.035
H 1.046 -1.526 -1.738
H -0.452 1.079 2.178
H 2.044 0.705 1.284
H 1.327 -0.218 2.435
H -1.069 -1.082 1.180
H -1.946 0.288 0.408

Bond lengths, start to saddle to product (Å; atoms in order): C3-O4 1.43, 2.87, 3.57